[R]C=CC(=O)OC with cyanide (addition): computed barriers against R (gas phase, no zero-point energy; relative to the pair in contact; lowest routes found; machine-learned potential, ±0.7 kcal/mol)

R = fluoromethyl: COC(=O)/C=C/CF.[C-]#N → COC([O-])(C#N)/C=C/CF

barrier, reaction energy (kcal/mol)
bromo: 13.2, 6.0
ethyl: 13.2, 9.7
methyl: 14.9, 10.7
fluoromethyl: 8.0, 4.6
methoxy: 18.6, 12.4